Easiest reactions found, calculated (gas phase, no zero-point energy; products apart; closed-shell steps only; from a machine-learned potential)

**CC(C)/C=C/C=C/C1CO1**

| product | barrier (kcal/mol) | reaction energy (kcal/mol) |
|---|---|---|
| CC(C)[C@@H]1C=C[C@H]1[C@H]1CO1 | 45.9 ± 0.4 | 12.9 ± 0.4 |
| CC(=O)/C=C/C=C/C(C)C | 64.5 ± 2.1 | -30.5 ± 0.4 |
| CC(C)/C=C/C=C=CCO | 73.5 ± 0.4 | 2.2 ± 0.4 |


**CO/C=C\C=C/COC**

| product | barrier (kcal/mol) | reaction energy (kcal/mol) |
|---|---|---|
| C=CC/C=C\OC.C=O | 51.9 ± 0.4 | 13.3 ± 0.4 |
| C=C/C=C\C(OC)OC | 54.7 ± 0.4 | -3.5 ± 0.4 |
| COCC(C)/C=C\C=O | 59.8 ± 0.4 | -18.8 ± 0.4 |
| C/C=C\C=C/OC.C=O | 89.4 ± 2.1 | 7.5 ± 0.4 |


**C=C/C=C\CO**

| product | barrier (kcal/mol) | reaction energy (kcal/mol) |
|---|---|---|
| C/C=C\C=C\O | 34.7 ± 0.2 | -6.6 ± 0.2 |
| C/C=C\C=C/O | 38.2 ± 0.2 | -6.6 ± 0.2 |
| OCC1C=CC1 | 46.0 ± 0.5 | 9.6 ± 0.2 |
| CC1C=CCO1 | 56.9 ± 0.2 | -10.1 ± 0.2 |
| C/C=C\C1CO1 | 59.0 ± 2.1 | 11.4 ± 0.2 |
| C1=CCOCC1 | 64.7 ± 0.3 | -10.0 ± 0.2 |
| C=CC=C.C=O | 75.0 ± 2.0 | 18.5 ± 0.2 |
| OC1C=CCC1 | 78.4 ± 2.0 | -17.1 ± 0.2 |
| C=C=CC=C.O | 79.5 ± 0.2 | 21.4 ± 0.3 |


**NC/C=C\C=C/c1ccc(N)cc1**

| product | barrier (kcal/mol) | reaction energy (kcal/mol) |
|---|---|---|
| Nc1ccc([C@@H]2C=CC[C@H]2N)cc1 | 60.3 ± 0.9 | -14.9 ± 0.9 |


**COC/C=C/C=C/F**

| product | barrier (kcal/mol) | reaction energy (kcal/mol) |
|---|---|---|
| C=CC/C=C/F.C=O | 53.4 ± 0.6 | 13.8 ± 0.6 |


**N/C=C/C=C/Cl**

| product | barrier (kcal/mol) | reaction energy (kcal/mol) |
|---|---|---|
| N[C@@H]1C=C[C@H]1Cl | 34.7 ± 0.4 | 13.3 ± 0.4 |
| N=C/C=C\CCl | 70.8 ± 0.5 | 2.2 ± 0.4 |
| C#C/C=C/N.Cl | 73.6 ± 0.5 | 30.6 ± 0.4 |
| N=C/C=C/CCl | 95.2 ± 0.4 | 0.8 ± 0.4 |